Computed barriers and reaction energies (gas phase, no zero-point energy; reactants and products apart; closed-shell steps only; machine-learned potential)

FC(F)[C:2]1=[CH:1]CC1.N[NH2:3] → N[NH:3][C@@H:1]1CC[C@H:2]1C(F)F (addition): broken N3–H4; formed C1–N3, C2–H4; barrier 1.73 ± 0.03 eV, reaction energy -1.22 ± 0.03 eV

F[CH:2](C1=C[CH2:1]C1)[F:3].N[NH2:4] → F/[CH:2]=C1/C=[CH:1]C1.N[NH2:4].[FH:3] (loss of hydrogen fluoride): broken C1–H5, C2–F3, N4–H6; formed F3–H6, H5–N4; barrier 2.02 ± 0.03 eV, reaction energy 0.90 ± 0.03 eV

C1=[C:1]([Cl:2])CC1.N[NH2:3] → N[NH:3][C:1]1=CCC1.[ClH:2] (exchange): broken C1–Cl2, N3–H4; formed C1–N3, Cl2–H4; barrier 1.39 ± 0.02 eV, reaction energy -0.35 ± 0.02 eV

N[NH2:3].OC(C1=[CH:1]CC1)=[O:2] → N[NH:3][CH:1]1CCC1=C(O)[OH:2] (addition): broken N3–H4; formed C1–N3, O2–H4; barrier 0.91 ± 0.03 eV, reaction energy -0.04 ± 0.03 eV

N[NH2:3].O[C:1](C1=CCC1)=[O:2] → N[NH:3][C:1](O)(C1=CCC1)[OH:2] (addition): broken N3–H4; formed C1–N3, O2–H4; barrier 1.69 ± 0.03 eV, reaction energy -0.09 ± 0.03 eV

N[NH2:3].O=[C:1](C1=CCC1)[OH:2] → N[NH:3][C:1](=O)C1=CCC1.[OH2:2] (exchange): broken C1–O2, N3–H4; formed C1–N3, O2–H4; barrier 1.85 ± 0.03 eV, reaction energy -0.28 ± 0.03 eV

C1C[CH:1]=C1[OH:2].NN → C1C[CH2:1]C1=[O:2].NN (hydrogen shift, carried by another molecule): broken O2–H3; formed C1–H3; barrier 1.00 ± 0.02 eV, reaction energy -0.63 ± 0.02 eV

C1=[C:1]([OH:3])[CH2:2]C1.NN → C(C[CH3:2])=[C:1]=[O:3].NN (exchange): broken C1–C2, O3–H4; formed C2–H4; barrier 1.69 ± 0.02 eV, reaction energy -0.57 ± 0.02 eV

N[NH2:3].O[C:2]1=[CH:1]CC1 → N[NH:3][C:2]1(O)CC[CH2:1]1 (addition): broken N3–H4; formed C1–H4, C2–N3; barrier 2.18 ± 0.02 eV, reaction energy -1.23 ± 0.02 eV

CC[C:2]1=[CH:1]CC1.[BrH:3] → CC[C:2]1([Br:3])CC[CH2:1]1 (addition): broken Br3–H4; formed C1–H4, C2–Br3; barrier 1.00 ± 0.02 eV, reaction energy -1.11 ± 0.02 eV

CC[C:2]1=[CH:1]CC1.[BrH:3] → CC[C@H:2]1CC[C@@H:1]1[Br:3] (addition): broken Br3–H4; formed C1–Br3, C2–H4; barrier 1.36 ± 0.02 eV, reaction energy -1.10 ± 0.02 eV

C[Si](C)(C)[C:2]1=[CH:1]CC1.[BrH:3] → C[Si](C)(C)[C:2]1([Br:3])CC[CH2:1]1 (addition): broken Br3–H4; formed C1–H4, C2–Br3; barrier 1.07 ± 0.03 eV, reaction energy -1.03 ± 0.03 eV

C[Si](C)(C)[C:2]1=[CH:1]CC1.[BrH:3] → C[Si](C)(C)[C@H:2]1CC[C@@H:1]1[Br:3] (addition): broken Br3–H4; formed C1–Br3, C2–H4; barrier 1.15 ± 0.03 eV, reaction energy -1.03 ± 0.03 eV

C[Si](C)(C)[C:1]1=CC[CH2:2]1.[BrH:3] → C[Si](C)(C)/[C:1](=C/C[CH3:2])[Br:3] (two become one): broken C1–C2, Br3–H4; formed C1–Br3, C2–H4; barrier 2.14 ± 0.03 eV, reaction energy -1.35 ± 0.03 eV

C[Si](C)(C)C1=[CH:1][CH2:2]C1.[BrH:3] → C[Si](C)(C)/C(C[CH3:2])=[CH:1]/[Br:3] (two become one): broken C1–C2, Br3–H4; formed C1–Br3, C2–H4; barrier 2.44 ± 0.03 eV, reaction energy -1.26 ± 0.03 eV

COc1ccc([C:2]2=[CH:1]CC2)cc1.[BrH:3] → COc1ccc([C:2]2([Br:3])CC[CH2:1]2)cc1 (addition): broken Br3–H4; formed C1–H4, C2–Br3; barrier 0.77 ± 0.04 eV, reaction energy -0.91 ± 0.04 eV

COc1ccc(C2=CCC2)[cH:1][cH:2]1.[BrH:3] → COC1=CC=C(C2=CCC2)[CH:1]([Br:3])[CH2:2]1 (addition): broken Br3–H4; formed C1–Br3, C2–H4; barrier 1.51 ± 0.04 eV, reaction energy 0.25 ± 0.04 eV

C#CC[C:2]1=[CH:1]CC1.[BrH:3] → C#CC[C:2]1([Br:3])CC[CH2:1]1 (addition): broken Br3–H4; formed C1–H4, C2–Br3; barrier 1.21 ± 0.02 eV, reaction energy -1.10 ± 0.02 eV

C#CC[C:2]1=[CH:1]CC1.[BrH:3] → C#CC[C@@H:2]1CC[C@H:1]1[Br:3] (addition): broken Br3–H4; formed C1–Br3, C2–H4; barrier 1.43 ± 0.02 eV, reaction energy -1.14 ± 0.03 eV

C1=C(C[C:1]#[CH:2])CC1.[BrH:3] → C1=C(C[C:1](=[CH2:2])[Br:3])CC1 (addition): broken Br3–H4; formed C1–Br3, C2–H4; barrier 1.49 ± 0.02 eV, reaction energy -1.42 ± 0.03 eV

C1=C(C[C:1]#[CH:2])CC1.[BrH:3] → C1=C(C/[CH:1]=[CH:2]/[Br:3])CC1 (addition): broken Br3–H4; formed C1–H4, C2–Br3; barrier 1.82 ± 0.02 eV, reaction energy -1.33 ± 0.03 eV

C1C[C:2](C[C:3]#[CH:4])=[CH:1]1.[BrH:5] → C1C[C@@:2]23C[C@:3]2([CH2:4][Br:5])[C@@H:1]13 (two become one): broken Br5–H6; formed C1–C3, C2–C3, C4–Br5, C4–H6; barrier 1.87 ± 0.09 eV, reaction energy -0.15 ± 0.03 eV

C#CCC1=[CH:1][CH2:2]C1.[BrH:3] → C#CC/C(C[CH3:2])=[CH:1]/[Br:3] (two become one): broken C1–C2, Br3–H4; formed C1–Br3, C2–H4; barrier 2.72 ± 0.02 eV, reaction energy -1.18 ± 0.03 eV